[R]COC(C)=O with 1,3-butadiene (addition): computed barriers for 5 substituents R (gas phase, no zero-point energy; relative to separate molecules; closed-shell steps only; lowest routes found; ±2 kJ/mol)

R = carboxymethyl: C=CC=C.CC(=O)OCCC(=O)O → C=C=CCC(C)(O)OCCC(=O)O

| R | barrier (kJ/mol) | reaction energy (kJ/mol) |
|---|---|---|
| methoxycarbonyl | 234 | 60 |
| carboxymethyl | 235 | 63 |
| methyl | 238 | 63 |
| methoxy | 241 | 55 |
| amino | 252 | 79 |